Easiest reactions found, calculated (gas phase, no zero-point energy; reactants and products apart; from a machine-learned potential)

reaction, reaction energy, barrier (kcal/mol)
C1=NNO1>>N=NC=O,-38.5 ± 0.3,17.9 ± 0.3
C1=NNO1>>C1=[NH+][N-]O1,+17.7 ± 0.3,49.4 ± 0.3
C1=NNO1>>[C-]1=[NH+]NO1,+31.3 ± 0.3,68.9 ± 0.3
COC(Cl)C=O.CSC=O>>CO/C(Cl)=C/OC(O)SC,+8.0 ± 0.7,41.4 ± 0.7
COC(Cl)C=O.CSC=O>>C=O.COC(Cl)C(=O)SC,+2.6 ± 0.7,50.5 ± 0.7
COC(Cl)C=O.CSC=O>>CO[C@@H](O[C@H](Cl)C=O)SC,-0.9 ± 0.7,75.9 ± 0.7
C1C[C@@H]2C[C@@H]2N1.O=C[S+]1[BH2-]C1>>O=CCC1CCNC1[S+]1[BH2-]C1,-30.2 ± 0.8,27.8 ± 0.8
C=C(N)C(C)C.CC1=CC1CS>>CC(C)C(=N)C[C@@H]1[C@@H](C)[C@H]1CS,-50.9 ± 0.8,19.7 ± 0.8